Loss of carbon monoxide: 12 computed examples (gas phase, no zero-point energy; products apart; closed-shell steps only; machine-learned potential)

barrier, reaction energy in kcal/mol
O=C1[C@H](CCl)CC[C@H]1OC(F)(F)F>>FC(F)(F)O[C@@H]1CC[C@H]1CCl.[C-]#[O+]  89.4 ± 2.2  19.9 ± 0.9
NC1CCCC1=O>>CCCC=N.[C-]#[O+]  87.0 ± 0.5  17.8 ± 0.5
O=CC=S>>[C-]#[O+].[CH]S  60.8 ± 0.3  49.4 ± 0.3
C=C1CCC(C(=O)Cl)C1>>C=C1CCC(Cl)C1.[C-]#[O+]  80.8 ± 0.6  10.3 ± 0.6
O=C1S[C@]2(O)O[C@H]12>>O=CC(O)=S.[C-]#[O+]  17.6 ± 0.5  -26.8 ± 0.5
COC(=O)C1(C)CCC1>>COC1(C)CCC1.[C-]#[O+]  103.0 ± 0.4  23.4 ± 0.4
CCC1=C(C)NCC(=O)C1>>C=C(CC)/C(C)=N\C.[C-]#[O+]  113.5 ± 0.7  22.8 ± 0.7
O=C1CCCC1O>>CCCC=O.[C-]#[O+]  78.4 ± 0.3  12.3 ± 0.3
CO[C@H]1CC[C@H](O)C1=O>>COCCCC=O.[C-]#[O+]  78.5 ± 0.4  10.3 ± 0.4
CCC#CC(=O)[SiH](C)O>>CCC#C[SiH](C)O.[C-]#[O+]  38.2 ± 0.6  -11.0 ± 0.6
C=C(NC)C(N)(N)C=O>>CNC(C)=C(N)N.[C-]#[O+]  43.5 ± 0.6  -0.4 ± 0.6
N[C@]12NC(=O)[C@H]1N2>>N=CC(=N)N.[C-]#[O+]  30.4 ± 0.6  -24.7 ± 0.5